Lowest calculated barriers found (electronic energies, gas phase; products apart; ±0.8 kcal/mol)

product, reaction energy, barrier (kcal/mol)

CC(=O)CC(C)OP(=O)(O)O
C/C(O)=C/C(C)OP(=O)(O)O	9.3	31.7
C=CCC(C)=O.O=P(O)(O)O	22.8	60.2
C/C=C/C(C)=O.O=P(O)(O)O	18.1	60.8